Loss of bromide, calculated barrier and reaction energy (electronic energies, gas phase; products in contact; closed-shell steps only; ±0.6 kcal/mol)

barrier, reaction energy in kcal/mol
CC(C)C(CBr)C(=O)[O-] | CC(C)C1COC1=O.[Br-] | 12.9 | -4.7
CNC(F)(CBr)CCF | C/[NH+]=C(\F)CCCF.[Br-] | 61.9 | 0.1
O=C([O-])CCBr | C=CC(=O)O.[Br-] | 47.4 | -5.2
CC(Br)C(=O)[O-] | CC1OC1=O.[Br-] | 33.0 | 11.9
C#CCC(CBr)C(=O)[O-] | C=C=COC(=O)C=C.[Br-] | 53.2 | 13.0
CC1=C(C)C(C)(Br)CNC1 | C=C1C[NH2+]CC(C)=C1C.[Br-] | 40.9 | 6.6
CC(Br)C(=O)[O-] | C=CC(=O)O.[Br-] | 33.6 | -5.8
CC(C)C(CBr)C(=O)[O-] | C=C(C(=O)O)C(C)C.[Br-] | 44.7 | -17.1
C#CCC(CBr)C(=O)[O-] | C#CCC(=C)C(=O)O.[Br-] | 52.8 | -16.3
O=C([O-])[C@H](Br)C[C@H]1CO1 | O=C(O)/C=C/C1CO1.[Br-] | 30.9 | -5.8
O=C([O-])CCBr | O=C1CCO1.[Br-] | 12.1 | -3.9